Isomers by computed energy, kcal/mol (gas phase, no zero-point energy; best shapes found)

| isomer | energy |
|---|---|
| NC1(Cl)CC=CC2=C1S2 | 0 |
| N=C(Cl)CC1C=C1C=S | 5 ± 1 |
| N[C@@]1(Cl)C[C@@H]2C=C2C1=S | 10 ± 1 |
| N[C@@]1(Cl)C[C@]23C=C2[C@]13S | 48 ± 1 |

| isomer | energy |
|---|---|
| O=C1OCCC1S | 0 |
| OC1=C(S)CCO1 | 19 ± 1 |
| O=C1SC1CCO | 27 ± 1 |
| O=CC(=S)CCO | 28 ± 1 |
| O=C=C(S)CCO | 31 ± 1 |
| O=C[C@@]1(S)C[C@H]1O | 33 ± 1 |

| isomer | energy |
|---|---|
| CC(=S)SNC(=O)F | 0 |
| C=C(S)SNC(=O)F | 10 ± 1 |
| C=C(SN)SC(=O)F | 17 ± 1 |
| C=C1SNC(O)(F)S1 | 20 ± 1 |
| C=C(S)S/N=C(\O)F | 28 ± 1 |

| isomer | energy |
|---|---|
| C/C(=C\S)C(C=O)CS | 0 |
| C[C@@H](C=S)[C@H](C=O)CS | 2 ± 1 |
| C=C1[C@@H](CS)CO[C@H]1S | 4 ± 1 |
| C/C(=C\S)[C@@H]1CS[C@H]1O | 5 ± 1 |

| isomer | energy |
|---|---|
| C=C1BC=C(Cl)P1 | 0 |
| C=C1BPC(Cl)=C1 | 3 ± 1 |
| BC1C(=C)P=C1Cl | 32 ± 1 |
| ClC1=CC2(BC2)P1 | 47 ± 1 |

| isomer | energy |
|---|---|
| C=C1SC(C)/C1=P/C | 0 |
| C=C1SC(C)=C1PC | 0 |
| C=C=C(PC)C(C)=S | 10 ± 1 |
| C=C1S/C1=C(\C)PC | 15 ± 1 |
| C/P=C1\C(C)=[S+][C-]1C | 38 ± 2 |
| C=C([S-])C(C)=C=[PH+]C | 53 ± 2 |